Loss of ethane, calculated (electronic energies, gas phase; products apart; closed-shell steps only; from a machine-learned potential, ±0.6 kcal/mol)

(barrier, reaction energy; kcal/mol)
CCC(C)(O)NC(C)C>>CC.CC(=O)NC(C)C  74.5  -7.0
CCC(C)P(N)CC>>CC.CCC(C)P=N  85.7  +26.9
CCC(O)([SiH2]Br)C(C)C>>CC.CC(C)C(=O)[SiH2]Br  88.4  +11.6
CCC[C@H](NN)[C@@](C)(O)CC>>CC.CCCC(NN)C(C)=O  88.8  +7.3
C=C=CC(O)(CC)COC>>C=C=CC(=O)COC.CC  93.1  +12.3
CCC(C)(O)NC(C)C>>C/C(O)=N\C(C)C.CC  94.3  +6.2
CCC(C)(CC)NC>>CC.CC/C(C)=N/C  98.0  +12.7
CCC(C)(O)NC(C)C>>C/C(O)=N/C(C)C.CC  98.8  +8.0
CCC(=N)C#C/C=C\O>>CC.N#CC#C/C=C\O  106.8  +8.2